Easiest reactions found, calculated (electronic energies, gas phase; reactants and products apart; machine-learned potential)

product, reaction energy, barrier (eV)

From C=C(N=C=O)C(O)=C=O
O=C=C(O)C1=NC(=O)C1	0.47 ± 0.03	1.56 ± 0.03
C=c1nc(O)oc1=C=O	0.09 ± 0.03	2.61 ± 0.03
C=C(C=O)N=C=O.[C-]#[O+]	-0.87 ± 0.03	2.93 ± 0.03
C=C1N=C(O)C1=O.[C-]#[O+]	0.39 ± 0.03	3.06 ± 0.03
C=C=NC(=O)OC#CO	2.49 ± 0.03	3.12 ± 0.03
C=C1NC(=O)C(=O)C1=O	-0.93 ± 0.03	3.26 ± 0.03

* * *

From C[C@H]1CC2=C1CO[C@]2(C)CS
C=C1/C(=C/C)COC1(C)CS	-0.91 ± 0.03	1.46 ± 0.03
C[C@H]1CC=C1CO[C@]1(C)CS1	0.18 ± 0.03	2.63 ± 0.03
CC1=C2CC(C)C2=CO1.CS	0.44 ± 0.03	3.02 ± 0.03

* * *

From CC1=NCC(=O)OC1C
C=N/C(C)=C/C.O=C=O	0.22 ± 0.03	2.22 ± 0.03
C=C/C(C)=N\CC(=O)O	0.43 ± 0.03	2.56 ± 0.03
CC1=NC=C(O)OC1C	0.73 ± 0.03	3.00 ± 0.03
CC(=O)/C(C)=N\CC=O	0.90 ± 0.03	3.06 ± 0.03
C/C(=N/C=C=O)C(C)O	1.49 ± 0.03	3.31 ± 0.03
C=C1[C@H](C)O[C@@]2(O)CN12	1.76 ± 0.03	3.79 ± 0.03

* * *

From Cl[C@H]1CS[C@@H]1Br.FCSN=S
FCS/N=S1\SCC(Cl)C1Br	-0.69 ± 0.09	1.73 ± 0.09